Substitution at carbon, calculated (gas phase, no zero-point energy; relative to the pair in contact; products in contact; closed-shell steps only; from a machine-learned potential)

(barrier, reaction energy; kJ/mol)
C=C[O-].CC(=O)Oc1ccco1 | C=COC(C)=O.[O-]c1ccco1 | 26 ± 2 | -46 ± 2
FC(F)(F)Oc1ccco1.[Br-] | Brc1ccco1.[O-]C(F)(F)F | 179 ± 4 | 17 ± 3
COCC=O.[Br-] | CBr.O=CC[O-] | 186 ± 2 | 170 ± 2
CN(C)C=O.[Br-] | C/N=C/[O-].CBr | 205 ± 2 | 178 ± 2
Fc1ccco1.[Br-] | Brc1ccco1.[F-] | 214 ± 3 | 204 ± 3
C=[O+]C.COC=O | C=O.CO/C=[O+]\C | 217 ± 2 | 6 ± 1
CSC=O.[Br-] | CBr.O=C[S-] | 268 ± 1 | 71 ± 2
O=CC(F)(F)F.[F-] | FC(F)(F)F.[CH-]=O | 305 ± 2 | 226 ± 2